Easiest reactions found, calculated (electronic energies, gas phase; products apart; closed-shell steps only; from a machine-learned potential)

CCNSC(C)=C=C1CCO1

| product | reaction energy (kJ/mol) | barrier (kJ/mol) | kind |
|---|---|---|---|
| CC(=S)/C=C1\CCO1.CC=N | -55 ± 3 | 156 ± 3 |  |

CO/C=C1\COCC1=O

| product | reaction energy (kJ/mol) | barrier (kJ/mol) | kind |
|---|---|---|---|
| C.O=CC1=COCC1=O | -22 ± 2 | 282 ± 9 | loss of methane |
| CO/C=C1\COC=C1O | 53 ± 2 | 336 ± 2 | [1,3] hydrogen shift |

CO/N=C(\C)CCO

| product | reaction energy (kJ/mol) | barrier (kJ/mol) | kind |
|---|---|---|---|
| CONC1(C)CCO1 | 83 ± 2 | 259 ± 2 |  |
| C=C/C(C)=N/OC.O | 49 ± 2 | 272 ± 2 | loss of water |
| CON/C(C)=C/CO | 72 ± 2 | 285 ± 2 | [1,3] hydrogen shift |